Calculated barriers (electronic energies, gas phase; machine-learned potential)

N[C@H]1C(O)=C1[C@H:1](N)[Cl:2] → NC1C(O)=C1[CH:1]=[NH2+].[Cl-:2] (dissociation): broken C1-Cl2; activation energy 0.70 ± 0.02 eV

N[C@H:1]([Cl:2])[C:3]1=C(O)[C@@H:4]1[NH2:5] → N[CH:1]=[C:3]=C(O)[CH:4]=[NH:5].[ClH:2] (loss of hydrogen chloride): broken C1-Cl2, C3-C4, N5-H6; formed Cl2-H6; activation energy 0.85 ± 0.02 eV

N[C@H](Cl)C1=[C:1]([OH:2])[C@@H:3]1N → NC(Cl)C(=[C:1]=[O:2])[CH2:3]N (rearrangement): broken C1-C3, O2-H4; formed C3-H4; activation energy 2.81 ± 0.03 eV

N[C@H](Cl)[C:1]1=C(O)[C@@H:2]1[NH2:3] → N[C@H](Cl)[C@@:1]1([NH2:3])C(O)=[CH:2]1 ([1,3] shift of a group): broken C2-N3; formed C1-N3; activation energy 3.03 ± 0.02 eV

N[C@H](Cl)[C:1]1=C([OH:2])[C@@H]1N → N[C@H](Cl)[C@H:1]1C(=[O:2])[C@@H]1N (rearrangement): broken O2-H3; formed C1-H3; activation energy 3.15 ± 0.02 eV

CC(=[O:1])[C@@H:2]1C(=O)[C@:3]1(O)[NH2:4] → C/C([OH:1])=[CH:2]/C(=O)[C:3](O)=[NH:4] (rearrangement): broken C2-C3, N4-H5; formed O1-H5; activation energy 0.41 ± 0.03 eV

CC(=O)[C@@H:1]1C(=O)[C@@:2]1(N)O → CC(=O)/[CH:1]=C(\[O-])[C:2](=[NH2+])O (ring opening): broken C1-C2; activation energy 0.42 ± 0.03 eV

CC(=O)[C@@H:1]1[C:2](=O)[C@@:3]1(N)O → CC(=O)/[CH:1]=[C:3](\N)O.[O+]#[C-:2] (retro-[2+1] cycloaddition): broken C1-C2, C2-C3; activation energy 0.58 ± 0.03 eV

C[CH:2](C=[CH2:1])[P:3]1CCC=C[NH:4]1 → C/[CH:2]=C/[CH3:1].C1=C[N:4]=[P:3]CC1 (fragmentation): broken C2-P3, N4-H5; formed C1-H5; activation energy 1.92 ± 0.03 eV

CC(P1C[CH2:3]C=[CH:4]N1)[CH:2]=[CH2:1] → C[C@H]1P2C[CH:3]=C[C@H:4](N2)[CH2:1][CH2:2]1 (rearrangement): broken C3-H5; formed C1-C4, C2-H5; activation energy 1.95 ± 0.03 eV

CC(P1C[CH2:3]C=[CH:4]N1)[CH:2]=[CH2:1] → C[C@@H]1P2C[CH:3]=C[C@H:4](N2)[CH2:1][CH2:2]1 (rearrangement): broken C3-H5; formed C1-C4, C2-H5; activation energy 1.98 ± 0.03 eV

CC(P1CC[CH:3]=C[NH:4]1)[CH:2]=[CH2:1] → C[C@@H]1P2CC[C@H:3](C=[N:4]2)[CH2:1][CH2:2]1 (rearrangement): broken N4-H5; formed C1-C3, C2-H5; activation energy 2.42 ± 0.03 eV

C=[CH:1]C(C)P1CC[CH:2]=[CH:3]N1 → C=[C:1]1[C@@H](C)P2CC[CH2:2][C@@H:3]1N2 (rearrangement): broken C1-H4; formed C1-C3, C2-H4; activation energy 2.93 ± 0.09 eV

OC(O)C(/C=C\[CH3:2])=[CH2:1] → OC(O)/C(=C/C=[CH2:2])[CH3:1] ([1,5] hydrogen shift): broken C2-H3; formed C1-H3; activation energy 1.62 ± 0.02 eV

C=C(/C=C\C)[CH:1]([OH:2])[OH:3] → C=C(/C=C\C)[CH:1]=[O:2].[OH2:3] (loss of water): broken C1-O3, O2-H4; formed O3-H4; activation energy 1.98 ± 0.01 eV

C=[C:1](/C=[CH:2]\C)[CH:3](O)[OH:4] → C=[C:1]=C[CH2:2]C.O[CH:3]=[O:4] (loss of formic acid): broken C1-C3, O4-H5; formed C2-H5; activation energy 2.29 ± 0.01 eV

C=C(C(O)[OH:3])/[CH:1]=[CH:2]\C → C=C1[C@H](O)[O:3][C@H:2](C)[CH2:1]1 (rearrangement): broken O3-H4; formed C1-H4, C2-O3; activation energy 3.24 ± 0.01 eV

C=C1N(C)[CH:2](C)[S:1]1 → C=C(/[N+](C)=[CH:2]/C)[S-:1] (ring opening): broken S1-C2; activation energy 1.19 ± 0.02 eV

C=C1N(C)[CH:2](C)[S:1]1 → C=C(/[N+](C)=[CH:2]\C)[S-:1] (ring opening): broken S1-C2; activation energy 1.36 ± 0.02 eV

C=C1[S:1][CH:2]([CH3:3])[N:4]1C → C=C([S-:1])[NH+:4](C)[CH:2]=[CH2:3] (rearrangement): broken S1-C2, C3-H5; formed N4-H5; activation energy 3.13 ± 0.02 eV

C/C=C1/OC([SH:1])[N:2]=C1C → C/C=C1/OC([S-:1])[NH+:2]=C1C ([1,3] hydrogen shift): broken S1-H3; formed N2-H3; activation energy 1.55 ± 0.03 eV

C/C=C1\C(C)=N[CH:2]([SH:3])[O:1]1 → C/C=C(\C(C)=N/[CH:2]=[S:3])[OH:1] (rearrangement): broken O1-C2, S3-H4; formed O1-H4; activation energy 1.78 ± 0.03 eV